Easiest reactions found, calculated (gas phase, electronic energies; reactants and products apart; ±0.7 kcal/mol)

Start: C#CCC=O.c1c[nH]cn1

| product | barrier (kcal/mol) | reaction energy (kcal/mol) | kind |
|---|---|---|---|
| C#CC[C@@H]1O[C@H]2C=N[C@@H]1N2 | 25.9 | 9.6 | [4+2] cycloaddition |
| O=CCC1=C[C@@H]2C=N[C@H]1N2 | 31.1 | -7.5 | [4+2] cycloaddition |
| C#C/C=C\O.C1=NC=NC1 | 37.2 | 17.0 |  |
| C#CCC(O)C1N=CC=N1 | 37.6 | -2.7 | addition |
| C#C/C=C\OC1CNC=N1 | 41.5 | 7.0 | addition |
| O=CC=C=CC1CN=CN1 | 42.1 | -8.7 | addition |
| C#C/C=C/OC1CNC=N1 | 42.3 | 6.9 | addition |
| C=C(CC=O)C1C=NC=N1 | 49.8 | -21.8 | addition |
| O=CC/C=C/C1C=NC=N1 | 52.6 | -20.6 | addition |
| C#CCC(=O)C1N=CCN1 | 53.0 | -1.0 | addition |
| O=CCC#CC1N=CCN1 | 53.2 | 4.7 | addition |